Isomers by computed energy, kcal/mol (electronic energies, gas phase; best shapes found; from a machine-learned potential, ±0.3 kcal/mol)

isomer,energy
C1=COOC1,0.0
C=C=COO,26.2
C=C/C=[O+]\[O-],28.6
OOC1C=C1,39.8